Calculated reaction path (gas phase, no zero-point energy; ±0.4 kcal/mol)

O=C1CC=C1C(F)CN(O)S → O=C1CC[C@@]12SN(O)C[C@@H]2F

Reactant (Å):
O -2.2 1.8 0.1
C -1.8 0.7 0.3
C -2.5 -0.7 0.1
C -1.2 -1.2 0.6
C -0.6 0.0 0.7
C 0.7 0.5 1.1
F 1.4 -0.4 1.9
C 1.7 1.0 0.0
N 1.8 0.1 -1.2
O 1.9 -1.2 -0.8
S 0.7 0.4 -2.5
H -3.4 -0.9 0.8
H -2.8 -1.0 -0.9
H -0.8 -2.2 0.8
H 0.6 1.4 1.8
H 1.4 2.0 -0.3
H 2.7 1.0 0.5
H 2.7 -1.5 -1.2
H -0.5 0.1 -1.9

Transition state (Å), 35.6 kcal/mol above it:
O -2.5 1.9 1.0
C -2.0 0.8 0.5
C -2.5 -0.4 -0.2
C -1.0 -0.9 -0.2
C -0.6 0.2 0.6
C 0.7 0.7 1.1
F 1.1 -0.1 2.1
C 1.7 0.9 0.1
N 1.8 -0.2 -0.9
O 2.3 -1.4 -0.2
S 0.9 -0.4 -2.3
H -3.2 -1.0 0.4
H -2.9 -0.2 -1.2
H -0.7 -1.9 -0.0
H 0.5 1.7 1.6
H 1.5 1.8 -0.5
H 2.7 1.0 0.5
H 2.6 -1.9 -1.0
H -0.5 -0.7 -1.3

Product (Å), at -24.4 kcal/mol:
O -2.2 1.9 0.1
C -1.8 0.7 -0.1
C -2.5 -0.6 -0.3
C -1.1 -1.3 -0.0
C -0.4 0.1 -0.1
C 0.6 0.5 1.0
F 0.9 -0.6 1.7
C 1.8 1.1 0.3
N 2.0 0.5 -1.0
O 2.5 -0.8 -0.7
S 0.5 0.4 -1.7
H -3.4 -0.8 0.3
H -2.8 -0.7 -1.4
H -1.1 -1.7 1.0
H 0.1 1.2 1.7
H 1.6 2.2 0.2
H 2.7 1.0 1.0
H 3.2 -0.9 -1.4
H -0.8 -2.1 -0.7

Changing bonds at start, saddle and product (Å; atoms numbered as listed): S11-H19 1.35, 1.77, 2.93; C4-H19 2.91, 1.24, 1.08; C5-S11 3.43, 3.29, 1.83


C1=N[C@@H]2ON[C@H]12 → C1=CNOC=N1 (ring opening)

Reactant (Å):
C 1.0 0.8 -0.1
N 0.7 0.6 1.1
C -0.6 0.1 0.9
O -0.7 -1.3 0.8
N -0.4 -1.2 -0.7
C -0.4 0.3 -0.6
H 1.9 1.1 -0.6
H -1.4 0.6 1.5
H 0.5 -1.6 -0.8
H -0.9 0.8 -1.4

Transition state (Å), 27.7 kcal/mol above it:
C 0.8 0.9 -0.2
N 0.8 0.5 1.1
C -0.5 -0.0 1.2
O -0.8 -1.2 0.8
N -0.5 -1.1 -0.6
C -0.3 0.3 -0.9
H 1.6 1.5 -0.5
H -1.2 0.4 1.9
H 0.3 -1.7 -0.8
H -0.5 0.5 -2.0

Product (Å), at -35.5 kcal/mol:
C 0.6 1.0 -0.3
N 0.6 0.7 1.1
C -0.3 -0.1 1.4
O -1.2 -0.8 0.6
N -0.7 -1.0 -0.7
C 0.0 0.2 -1.2
H 1.0 1.9 -0.6
H -0.5 -0.4 2.5
H -0.0 -1.8 -0.6
H 0.0 0.3 -2.3

Changing bonds at start, saddle and product (Å; atoms numbered as listed): C3-C6 1.54, 2.14, 2.65


N#C[SiH](O)F → N#C[Si](=O)F.[H][H] (loss of hydrogen)

Reactant (Å):
N -0.1 -0.8 2.5
C -0.0 -0.5 1.4
Si 0.1 -0.1 -0.4
O -0.7 1.2 -0.6
F -0.5 -1.3 -1.2
H 1.5 -0.0 -0.8
H -0.7 1.7 -1.4

Transition state (Å), 69.8 kcal/mol above it:
N 0.3 -0.8 2.5
C 0.0 -0.5 1.4
Si -0.4 -0.1 -0.4
O -1.2 1.1 -0.8
F -0.3 -1.5 -1.2
H 1.0 0.7 -0.9
H 0.2 1.2 -1.0

Product (Å), at 54.1 kcal/mol:
N 0.2 -0.7 2.4
C -0.2 -0.5 1.3
Si -0.8 -0.2 -0.3
O -1.8 0.9 -0.7
F -0.3 -1.4 -1.2
H 1.5 0.7 -0.9
H 1.0 1.2 -1.0

Changing bonds at start, saddle and product (Å; atoms numbered as listed): Si3-H6 1.46, 1.69, 2.54; O4-H7 0.96, 1.49, 2.83; H6-H7 2.86, 0.95, 0.75